Loss of hydrogen chloride, calculated (electronic energies, gas phase; products apart; closed-shell steps only; from a machine-learned potential, ±0.6 kcal/mol)

(reaction energy; kcal/mol)
- C=C(S)C(=N)C(C)Cl → C=CC(=N)C(=C)S.Cl: +20.8
- CC(C)S[C@@H]1C[C@]1(C)Cl → C=C1CC1SC(C)C.Cl: +29.5
- C=C[C@@H]1[C@H](O)[C@]1(C)Cl → C=C/C=C(/C)C=O.Cl: -7.0
- CC(C)S[C@@H]1C[C@]1(C)Cl → CC1=CC1SC(C)C.Cl: +39.0
- O=NC(Cl)CS → Cl.O=N/C=C\S: +10.5
- ClC/C=C(\CCl)[C@]12C[C@H]1C2 → C=C/C(=C\Cl)[C@]12C[C@H]1C2.Cl: +16.9